Computed barriers for different R in [R]C=CC#N with nitrone ([3+2] cycloaddition) (gas phase, no zero-point energy; relative to separate molecules; lowest routes found; ±0.8 kcal/mol)

R = acetamido: C=[N+](C)[O-].CC(=O)N/C=C/C#N → CC(=O)N[C@H]1ON(C)C[C@@H]1C#N

R,barrier relative to R = H / kcal/mol,reaction energy / kcal/mol
trimethylsilyl,4,-27
carboxy,-3,-28
benzyl,-2,-31
H,0,-30
4-fluorophenyl,0,-27
methylsulfonyl,-7,-33
methoxy,0,-32
allyl,3,-30
acetamido,0,-29
cyanomethyl,-4,-31
dimethylamino,2,-24
(R = H: 9 kcal/mol)